Calculated barriers (gas phase, no zero-point energy; relative to separate molecules; machine-learned potential)

O/C=C/CCl

| product | barrier (eV) | kind |
|---|---|---|
| C=CC(O)Cl | 1.82 ± 0.02 | [1,3] shift of a group |
| C=CC=O.Cl | 2.03 ± 0.02 | loss of hydrogen chloride |
| O=CCCCl | 2.63 ± 0.02 | [1,3] hydrogen shift |
| OC/C=C/Cl | 3.22 ± 0.02 | [1,3] hydrogen shift |

* * *

C=CO.ClC/C=C/c1ccncc1

| product | barrier (eV) | kind |
|---|---|---|
| O=CCC(CCl)Cc1ccncc1 | 1.21 ± 0.04 | addition |
| O[C@H]1C[C@H]2C=NC=CC2=C[C@H]1CCl | 1.47 ± 0.04 | [4+2] cycloaddition |
| O=CCC1(/C=C/CCl)C=CN=CC1 | 2.06 ± 0.04 | addition |

* * *

C=C/C=C\OC.ClC/C=C/c1ccco1

| product | barrier (eV) | kind |
|---|---|---|
| CO[C@H]1C=CC[C@@H](c2ccco2)[C@@H]1CCl | 1.10 ± 0.05 | [4+2] cycloaddition |